Isomers by computed energy, kJ/mol (gas phase, electronic energies; best shapes found; ±3 kJ/mol)

CC(=C=O)C1(F)CN1C < COC1=C=C(F)CN1C < C/N=C\C(F)=C=COC < C=NCC(F)=C=COC < COC#CC1(F)CN1C
0, 72, 89, 91, 176